Computed activation energies (gas phase, electronic energies; relative to separate molecules; closed-shell steps only)

# C[C@@H](Cl)[C@H]1[C@H]2CP12
→ CC1C=CCP1Cl: Ea = 37.8 ± 0.5 kcal/mol
→ C=C/P=C/C(C)Cl: Ea = 47.3 ± 0.5 kcal/mol
→ C/C(Cl)=C/C1CP1: Ea = 55.3 ± 2.1 kcal/mol
→ C/C(Cl)=C\C1CP1: Ea = 60.6 ± 2.1 kcal/mol
→ C/C=C1\C2CP12.Cl: Ea = 63.8 ± 0.5 kcal/mol  (loss of hydrogen chloride)

---

# CC1=CNCO1.OCCC1CN1
→ C[C@@H]1OCN[C@H]1OCC[C@H]1CN1: Ea = 47.5 ± 0.8 kcal/mol  (addition)
→ C[C@@]1(OCC[C@@H]2CN2)CNCO1: Ea = 47.7 ± 0.8 kcal/mol  (addition)

---

# C[SiH](N)CC(Br)(Br)CCl
→ C[Si@@H](N)C[C@@](Cl)(Br)CBr: Ea = 40.7 ± 0.6 kcal/mol
→ Br.C[SiH](N)/C=C(\Br)CCl: Ea = 49.3 ± 0.6 kcal/mol  (loss of hydrogen bromide)
→ C[SiH]([NH3+])/C=C(\Br)CCl.[Br-]: Ea = 57.6 ± 0.7 kcal/mol  (loss of bromide)
→ CC(Br)(Br)CCl.C[SiH]=N: Ea = 87.9 ± 0.6 kcal/mol

---

# C=NOB(C)C(=C=O)[SiH2]NO
→ C=NOB(C)C(=C=O)[SiH](N)O: Ea = 45.5 ± 0.8 kcal/mol
→ C=NOB(C)C=C=O.N1O[SiH2]1: Ea = 51.6 ± 0.8 kcal/mol
→ C#N.CB(O)C(=C=O)[SiH2]NO: Ea = 56.1 ± 0.8 kcal/mol  (loss of hydrogen cyanide)

---

# C[C@@]1(Br)OC[C@@](C)(O)O1
→ CC(=O)COC(C)(O)Br: Ea = 45.0 ± 0.6 kcal/mol
→ COC(C)(Br)OC(C)=O: Ea = 88.2 ± 0.6 kcal/mol
→ C.CC1(Br)OCC(=O)O1: Ea = 89.2 ± 0.6 kcal/mol  (loss of methane)

---

# C=C1C(O)=CNC1P
→ Oc1c[nH]cc1CP: Ea = 34.8 ± 0.6 kcal/mol  ([1,3] shift of a group)
→ CC1=C([O-])C=[NH+]C1P: Ea = 45.9 ± 0.7 kcal/mol  ([1,4] hydrogen shift)
→ CC1=C(O)C=NC1P: Ea = 81.4 ± 0.6 kcal/mol  ([1,5] hydrogen shift)

---

# COCN=C=S.[CH2-][S+](C)C
→ COC/N=C(/[S-])C[S+](C)C: Ea = 10.2 ± 0.7 kcal/mol  (addition)
→ COC/N=C(\[S-])C[S+](C)C: Ea = 11.6 ± 0.7 kcal/mol  (addition)

---

# C1=COO[SiH2]C1
→ C=CC=O.O=[SiH2]: Ea = 5.4 ± 0.5 kcal/mol  (retro-[4+2] cycloaddition)